Lowest calculated barriers found (gas phase, no zero-point energy; reactants and products apart; closed-shell steps only)

reaction, barrier, reaction energy (kcal/mol)
C=C(F)OC1=CC(N)S1 >> C=C(F)OC(=S)/C=C/N  5 ± 1  -19 ± 1
C=C(F)OC1=CC(N)S1 >> C=C(F)OC(=S)/C=C\N  16 ± 1  -20 ± 1
CSCC#C[SiH2]C#N >> C=C=C[SiH2]C#N.C=S  46 ± 1  31 ± 1
CSCC#C[SiH2]C#N >> CSC=C=C1[SiH2]C1=N  70 ± 1  59 ± 1
CSCC#C[SiH2]C#N >> CSCC1=C[SiH]1C#N  73 ± 1  7 ± 1
C=C(C)C(CC)(CP)SC >> C=S.CCC(CP)=C(C)C  42 ± 1  26 ± 1
C=C(C)C(CC)(CP)SC >> CC[C@@]1(SC)CPC[C@@H]1C  56 ± 1  -20 ± 1
C=C(C)C(CC)(CP)SC >> CC[C@@]1(SC)CPC[C@H]1C  57 ± 1  -20 ± 1
C=C(C)C(CC)(CP)SC >> C=C=C.CC[C-](CP)[SH+]C  112 ± 1  98 ± 1
C=NF.CC(=S)CCl >> C/C(=C\Cl)SCNF  22 ± 1  -11 ± 1
C=NF.CC(=S)CCl >> C=C(CCl)SCNF  24 ± 1  -9 ± 1
C=NF.CC(=S)CCl >> C/C(=C\Cl)SN(C)F  36 ± 1  -5 ± 1
C=NF.CC(=S)CCl >> C=NSC(C)(F)CCl  45 ± 2  -52 ± 1
CO[C]CC1CCC1 >> COC1CC12CCC2  26 ± 1  -38 ± 1
CO[C]CC1CCC1 >> CO[C][C@H]1C[C@@H](C)C1  89 ± 1  -8 ± 1
C[C@@]12CC[Si@@H]1C2 >> C=C(C)[SiH]1CC1  62 ± 1  -10 ± 1
C#CC(C)[SiH3].O=c1[nH]c(F)co1 >> C=C(Oc1nc(F)co1)C(C)[SiH3]  28 ± 1  -22 ± 1
C#CC(C)[SiH3].O=c1[nH]c(F)co1 >> C=C=C(C)[SiH3].Oc1nc(F)co1  33 ± 1  0 ± 1
C#CC(C)[SiH3].O=c1[nH]c(F)co1 >> C=C([C@@H]1OC(=O)N=C1F)[C@H](C)[SiH3]  35 ± 1  -44 ± 1
C#CC(C)[SiH3].O=c1[nH]c(F)co1 >> C=C([C@@H]1OC(=O)N=C1F)[C@@H](C)[SiH3]  36 ± 1  -43 ± 1
C#CC(C)[SiH3].O=c1[nH]c(F)co1 >> C=C=CC.O=c1occ(F)n1[SiH3]  40 ± 1  -17 ± 1
C#CC(C)[SiH3].O=c1[nH]c(F)co1 >> C#CC(C)[SiH3].Oc1nc(F)co1  46 ± 1  5 ± 1
C#CC(C)[SiH3].O=c1[nH]c(F)co1 >> C=C(C(C)[SiH3])n1c(F)coc1=O  51 ± 1  -33 ± 1
C1=C(C2CN2)CC1 >> C=CC(=C)C1CN1  37 ± 1  -9 ± 1
C1=C(C2CN2)CC1 >> C/N=C/C1=CCC1  67 ± 1  -14 ± 1
C1=C(C2CN2)CC1 >> N=CC=C1CCC1  68 ± 2  -21 ± 1
C#CC(=O)C(C)(O)C#CCl >> CC(O)=C=C(Cl)C=C=C=O  32 ± 1  -14 ± 1
C#CC(=O)C(C)(O)C#CCl >> C=C=C=O.CC(=O)C#CCl  45 ± 1  16 ± 1
C#CC(=O)C(C)(O)C#CCl >> C=C(O)C#CCl.C=C=C=O  55 ± 1  26 ± 1
C#CC(=O)C(C)(O)C#CCl >> CC1(C#CCl)OC=CC1=O  78 ± 1  -34 ± 1
C#CC(=O)C(C)(O)C#CCl >> O=C1C=CCC1(O)C#CCl  79 ± 2  -36 ± 1
C#CC(=O)C(C)(O)C#CCl >> C#CC(=O)C1(C)O/C1=C/Cl  82 ± 1  0 ± 1
C/N=C1\NC(C)=C(O)C1C >> C/N=C1\N[C@@H](C)C(=O)[C@H]1C  62 ± 1  -12 ± 1
C/N=C1\NC(C)=C(O)C1C >> C/N=C1/[C@@H](C)[C@]2(O)[C@@H](C)N12  72 ± 1  35 ± 1
C/N=C1\NC(C)=C(O)C1C >> C=N[C@@]12N[C@H](C)[C@]1(O)[C@@H]2C  81 ± 1  48 ± 1
C/N=C1\NC(C)=C(O)C1C >> CC/C(=N/C)NC(C)=C=O  87 ± 1  19 ± 1
O=C/C=C\C=C/Br >> BrC1C=CC=CO1  27 ± 1  -8 ± 1
C=NC=O.CC1N=C1N >> CC1C(=[NH2+])N1C/N=C\[O-]  2 ± 1  -1 ± 1
C=NC=O.CC1N=C1N >> CC1N=C1NC/N=C\O  13 ± 1  -16 ± 1
C=NC=O.CC1N=C1N >> C[C@@H]1[C@@H](N)N1CN=C=O  24 ± 1  -37 ± 1
C=NC=O.CC1N=C1N >> C/C=N/C1(N)CN=CO1  29 ± 1  -49 ± 1